Addition: 10 computed examples (gas phase, electronic energies; relative to separate molecules; ±0.6 kcal/mol)

(reaction energy, barrier; kcal/mol)
- C=[N+](C)[O-].CC(C)C=N → CC(C)C(=N)CN(C)O: -24, 37
- Cc1ccc(C=N)cc1.[N-]=[N+]=N → CC1=C[C@H](N=[N+]=[N-])[C@@H](C=N)C=C1: 19, 47
- C#N.COCC=N → C=NN/C=C/OC: 16, 52
- N=Cc1ccncc1.[SiH4] → N/C=C1/C=CN=CC1[SiH3]: -3, 50
- C=CC=N.[SiH4] → N/C=C\C[SiH3]: -28, 32
- C=C/C=C\OC.COC=N → COC/C=C\CC(=N)OC: -21, 53
- N=CC(F)(F)F.c1ccoc1 → N=C(C1C=CCO1)C(F)(F)F: -7, 51
- CC(=O)NC=N.CS → CSC(C)(O)NC=N: 0, 44
- N=CC=O.O=CO → NC(C=O)OC=O: -14, 11
- CCO.N#CC=N → CCOC(=N)C=N: -18, 49